Calculated start, saddle point and product (electronic energies, gas phase; ±0.6 kcal/mol)

CC1C=NCC1=C=O → CC1C=NC=C1C=O ([1,3] hydrogen shift)

Reactant (Å):
C -0.0 1.6 0.7
C 0.2 0.1 0.7
C 1.5 -0.3 0.1
N 1.4 -1.0 -0.9
C 0.0 -1.3 -1.3
C -0.8 -0.6 -0.2
C -2.1 -0.6 -0.1
O -3.2 -0.6 -0.0
H -1.0 1.9 1.2
H 0.0 2.0 -0.3
H 0.8 2.1 1.4
H 0.1 -0.3 1.7
H 2.4 0.0 0.5
H -0.2 -1.0 -2.3
H -0.1 -2.4 -1.2

Transition state (Å), 72.3 kcal/mol above it:
C 0.2 1.9 0.6
C 0.0 0.3 0.7
C 1.3 -0.3 0.2
N 1.3 -1.2 -0.8
C -0.0 -1.1 -1.3
C -0.8 -0.3 -0.3
C -1.8 -1.3 -0.2
O -2.6 -1.9 0.5
H -0.7 2.3 0.9
H 0.4 2.2 -0.4
H 1.0 2.2 1.2
H -0.2 0.1 1.7
H 2.3 -0.1 0.7
H -0.1 -1.1 -2.3
H -1.2 -2.0 -1.3

Product (Å), at -8.2 kcal/mol:
C -0.0 1.5 0.8
C 0.3 0.0 0.7
C 1.7 -0.2 0.1
N 1.7 -0.9 -1.0
C 0.4 -1.1 -1.3
C -0.5 -0.7 -0.4
C -1.9 -0.8 -0.5
O -2.7 -0.4 0.4
H -1.1 1.6 1.1
H 0.1 2.0 -0.1
H 0.6 1.9 1.6
H 0.1 -0.5 1.6
H 2.6 0.1 0.6
H 0.2 -1.7 -2.3
H -2.3 -1.3 -1.4

Changing bonds at start, saddle and product (Å; atoms numbered as listed): C5–H15 1.09, 1.52, 2.72; C7–H15 2.92, 1.43, 1.10